Computed reactions and their energies (gas phase, no zero-point energy; products apart; closed-shell steps only)

Reactions of C=CC(F)OC/C=C/OC(C)=O

| product | reaction energy (kcal/mol) |
|---|---|
| CC(=O)O[C@H]1C=CO[C@H](F)CC1 | -22.9 ± 0.8 |
| C/C=C/F.CC(=O)O/C=C/C=O | 6.5 ± 0.8 |
| C=CC(F)OC/C=C/OC(=C)O | 27.8 ± 0.8 |
| C=C=CF.CC(=O)O/C=C/CO | 39.1 ± 0.8 |

Reactions of C=CCOC/C=C/C(=O)O

| product | reaction energy (kcal/mol) |
|---|---|
| C=CC=O.C=CCC(=O)O | 3.1 ± 0.4 |
| C=CCO[C@H]1C[C@@H]1C(=O)O | 4.6 ± 0.4 |
| C=C1COCC1CC(=O)O | -18.6 ± 0.4 |
| C=CCOCC=C=C(O)O | 44.5 ± 0.4 |

Reactions of C=CCOC/C=C/Br

| product | reaction energy (kcal/mol) |
|---|---|
| C=CC.O=C/C=C/Br | -0.1 ± 0.6 |
| C=CC=O.C=CCBr | -0.9 ± 0.6 |
| C=CC(Br)C=C.C=O | 7.6 ± 0.6 |
| Br.C#CCOCC=C | 32.5 ± 0.6 |
| CC1COC/C1=C/Br | -22.3 ± 0.6 |

Reactions of C=C[C@H](OC/C=C/[C@@H]1CO1)OC(F)(F)F

| product | reaction energy (kcal/mol) |
|---|---|
| C=CC(=O)OC(F)(F)F.C=CCC1CO1 | -7.8 ± 1.1 |
| C=CC(OCC=C=CCO)OC(F)(F)F | -1.0 ± 1.1 |
| C=CC(O/C=C/C=C/CO)OC(F)(F)F | -16.2 ± 1.1 |
| C=C=CC1CO1.C=CC(O)OC(F)(F)F | 24.2 ± 1.1 |
| C=C/C=C1\CO1.C=CC(O)OC(F)(F)F | 17.2 ± 1.1 |

Reactions of C=CC(CC#N)OC/C=C/C1CC1

| product | reaction energy (kcal/mol) |
|---|---|
| C=CC(CC#N)OC/C=C/C(=C)C | -11.5 ± 0.9 |

Reactions of C=CC(Cl)OC/C=C\CC(C)=O

| product | reaction energy (kcal/mol) |
|---|---|
| C=CC(=O)Cl.C=CCCC(C)=O | -3.0 ± 0.8 |
| C=C[C@H](Cl)OC[C@@H]1C=C[C@@H](C)O1 | 4.6 ± 0.8 |

Reactions of C=CCOC/C=C/CF

| product | reaction energy (kcal/mol) |
|---|---|
| C=CC.O=C/C=C/CF | -0.1 ± 0.6 |
| C=CC=O.C=CCCF | 0.5 ± 0.6 |
| FCC1CC=COCC1 | -23.8 ± 0.6 |

Reactions of C=CC(CCO)OC/C=C\SC

| product | reaction energy (kcal/mol) |
|---|---|
| C.C=CC(CCO)O/C=C/C=S | 8.4 ± 0.8 |
| C=C=CSC.C=CC(O)CCO | 25.1 ± 0.8 |

Reactions of C=CC(CF)OC/C=C\C(F)F

| product | reaction energy (kcal/mol) |
|---|---|
| C=CC(=O)CF.C=CCC(F)F | -3.1 ± 0.8 |
| FC[C@H]1CC[C@H](C(F)F)C=CO1 | -26.4 ± 0.8 |
| FCC1=CCC(C(F)F)CCO1 | -27.9 ± 0.8 |
| C=CC(O)CF.C=CC=C(F)F | 13.2 ± 0.8 |
| FC[C@H]1OC[C@H]2C[C@@H]1C(F)(F)C2 | -43.4 ± 0.8 |

Reactions of C=CC(OC/C=C/OC)OC(F)(F)F

| product | reaction energy (kcal/mol) |
|---|---|
| C=C=COC(F)(F)F.CO/C=C/CO | 34.1 ± 1.0 |

Reactions of C=CCOC(C=C)CO

| product | reaction energy (kcal/mol) |
|---|---|
| C=CC.C=CC(=O)CO | -3.5 ± 0.4 |
| C/C=C/CO.C=CC=O | 1.3 ± 0.4 |
| C=CCO/C=C/C.C=O | 16.8 ± 0.4 |
| C=CCO/C=C\C.C=O | 17.3 ± 0.4 |
| C=CC1COCCCO1 | -9.0 ± 0.4 |
| C=C/C=C/O.C=CCO | 9.6 ± 0.4 |

Reactions of C=CC(CN)OC/C=C/C1CCC1

| product | reaction energy (kcal/mol) |
|---|---|
| C/C=C/CN.O=C/C=C/C1CCC1 | -0.3 ± 0.9 |
| C=CCOC/C=C/C1CCC1.C=N | 25.1 ± 0.9 |